Easiest reactions found, calculated (gas phase, no zero-point energy; products apart; machine-learned potential)

product, barrier, reaction energy (eV)

# C/C=N\OC1=C(C)CN=C1F
C/C=N\OC1=C(F)N=CC1C	1.55 ± 0.03	0.46 ± 0.03  ([1,5] hydrogen shift)
C/C=N\Oc1c(C)c[nH]c1F	1.85 ± 0.03	0.02 ± 0.03  ([1,5] hydrogen shift)
CC(=N)OC1=C(C)CN=C1F	3.20 ± 0.04	-1.68 ± 0.03
# C=C1N[C@H](Cl)[C@@]1(S)[C@H](O)S
C=C1N[C@@H]2S[C@]12[C@H](O)S.Cl	1.42 ± 0.03	0.90 ± 0.03  (loss of hydrogen chloride)
C[C@@]12N[C@H](Cl)[C@]1([C@H](O)S)S2	1.50 ± 0.03	-0.02 ± 0.03
C=C1N=C[C@@]1(S)[C@H](O)S.Cl	1.51 ± 0.03	0.83 ± 0.03  (loss of hydrogen chloride)
C=C1N[C@H](Cl)[C@@]1(S)C=S.O	1.76 ± 0.03	0.67 ± 0.03  (loss of water)
C=C1N[C@H](Cl)[C@@]1(S)C=O.S	2.12 ± 0.03	0.57 ± 0.03  (loss of hydrogen sulfide)
C=C(NCCl)C(=S)C(O)S	2.23 ± 0.03	-0.42 ± 0.03
# C=C=NO/C(C)=C/N
C/C(=C\N)OCC#N	0.22 ± 0.02	-2.36 ± 0.02  ([1,3] shift of a group)
# C=C=NN(C)SC
CSN(C)CC#N	0.80 ± 0.09	-1.84 ± 0.02  ([1,3] shift of a group)
C=C/N=N/C.C=S	1.66 ± 0.02	0.24 ± 0.02
C=C/N=N\C.C=S	1.97 ± 0.02	0.68 ± 0.02
C=C=NNC.C=S	2.52 ± 0.02	0.77 ± 0.02
C#C/N=N/C.CS	2.76 ± 0.02	1.16 ± 0.02  (loss of methanethiol)